Lowest calculated barriers found (electronic energies, gas phase; reactants and products apart; ±0.03 eV)

reactant: CC[SiH2]C(=C=N)PC
product: CC[SiH2]/C(C=N)=P\C
barrier: 2.15 eV
reaction energy: -0.06 eV

reactant: CC[SiH2]C(=C=N)PC
product: CC[SiH2]/C(C=N)=P/C
barrier: 2.38 eV
reaction energy: 0.00 eV

reactant: CC[SiH2]C(=C=N)PC
product: CC[SiH2]C(C#N)PC
barrier: 2.86 eV
reaction energy: -0.76 eV

reactant: CC[SiH2]C(=C=N)PC
product: C.CC[SiH2]C(=P)C#N
barrier: 2.92 eV
reaction energy: 0.23 eV

reactant: CC[SiH2]C(=C=N)PC
product: CC[SiH3].CP=C=C=N
barrier: 2.98 eV
reaction energy: 1.99 eV

---

reactant: C=[N+](C)[O-].CC#C[SiH2]Cl
product: CC1=C([SiH2]Cl)CN(C)O1
barrier: 0.43 eV
reaction energy: -1.90 eV

reactant: C=[N+](C)[O-].CC#C[SiH2]Cl
product: CC#C[SiH](Cl)ON(C)C
barrier: 0.49 eV
reaction energy: -2.38 eV

reactant: C=[N+](C)[O-].CC#C[SiH2]Cl
product: CC1=C([SiH2]Cl)ON(C)C1
barrier: 0.53 eV
reaction energy: -1.59 eV